Easiest reactions found, calculated (gas phase, electronic energies; reactants and products apart; closed-shell steps only; from a machine-learned potential)

CBOC(=C\C)/C(=C\N)OC
  CBO/C(CC)=C(/C=N)OC   ΔE -1 ± 1 kcal/mol, Ea = 29 ± 1 kcal/mol
  CCC1=C(OC)C(N)B(C)O1   ΔE -18 ± 1 kcal/mol, Ea = 75 ± 1 kcal/mol

C/C=C(/CO)CC[SiH](C)C
  C=C(CC[SiH](C)C)C(C)O   ΔE -2 ± 1 kcal/mol, Ea = 68 ± 1 kcal/mol
  C/C=C(/C)CC[Si](C)(C)O   ΔE -46 ± 1 kcal/mol, Ea = 71 ± 1 kcal/mol
  C=CC(=C)CO.C[SiH](C)C   ΔE 20 ± 1 kcal/mol, Ea = 77 ± 2 kcal/mol
  C=CC(=C)CC[SiH](C)C.O   ΔE 10 ± 1 kcal/mol, Ea = 85 ± 1 kcal/mol
  CC/C(=C\C[SiH](C)C)CO   ΔE -2 ± 1 kcal/mol, Ea = 87 ± 1 kcal/mol
  C/C=C(\CC)CO.C=[SiH]C   ΔE 52 ± 1 kcal/mol, Ea = 97 ± 1 kcal/mol

C=CC/N=N/C.COC=C=C=O
  C/N=N/C=C\CC(O)=C=COC   ΔE -13 ± 1 kcal/mol, Ea = 38 ± 1 kcal/mol
  C/N=N/C[C@H]1COC#C[C@@H]1OC   ΔE 35 ± 1 kcal/mol, Ea = 57 ± 1 kcal/mol
  C=C(C/N=N/C)C(C#CO)OC   ΔE 6 ± 1 kcal/mol, Ea = 82 ± 1 kcal/mol

CCCCC(=O)C(=O)CN
  CCCC/C(O)=C(\[O-])C=[NH2+]   ΔE 25 ± 1 kcal/mol, Ea = 49 ± 1 kcal/mol
  C=N.CCCCC(O)=C=O   ΔE 49 ± 1 kcal/mol, Ea = 61 ± 1 kcal/mol
  CCCCC(=O)NCC=O   ΔE -13 ± 1 kcal/mol, Ea = 72 ± 1 kcal/mol